Computed reactions, easiest found (electronic energies, gas phase; products apart, ions in contact; closed-shell steps only; from a machine-learned potential)

Start: C[C@@H](O)[C@@H](S)[C@H](C=N)C=O

| product | barrier (eV) | reaction energy (eV) |
|---|---|---|
| C[C@@H](O)[C@H]1S[C@H](N)[C@@H]1C=O | 1.33 ± 0.03 | -0.17 ± 0.03 |
| C[C@H]1O[C@@H](O)[C@@H](C=N)[C@@H]1S | 1.44 ± 0.03 | -0.45 ± 0.03 |
| C[C@H]1O[C@H](O)[C@@H](C=N)[C@@H]1S | 1.55 ± 0.03 | -0.44 ± 0.03 |
| C[C@@H](O)[C@H]1S[C@@H](O)[C@H]1C=N | 2.09 ± 0.03 | 0.08 ± 0.03 |
| C[C@@H](O)[C@@H](S)/C(C=N)=C/O | 2.82 ± 0.03 | -0.01 ± 0.03 |
| C=C[C@@H](S)[C@H](C=N)C=O.O | 3.19 ± 0.03 | 0.71 ± 0.03 |

Start: C=C=C(O)C(C)(C=C)C=C=N

| product | barrier (eV) | reaction energy (eV) |
|---|---|---|
| C=C[C@@]1(C)[C@H](C#N)[C@]1(O)C=C | 1.22 ± 0.03 | -1.51 ± 0.03 |
| C=C=C1OC(=N)CC1(C)C=C | 1.97 ± 0.03 | -1.31 ± 0.03 |
| C=C=C1OC(N)=CC1(C)C=C | 2.23 ± 0.03 | -0.88 ± 0.03 |

Start: CC1CNCC(=O)O1

| product | barrier (eV) | reaction energy (eV) |
|---|---|---|
| C=CCNCC(=O)O | 2.47 ± 0.03 | 0.36 ± 0.02 |
| C/C=C/NCC(=O)O | 2.89 ± 0.02 | 0.07 ± 0.02 |
| CC1CNC=C(O)O1 | 3.06 ± 0.02 | 0.81 ± 0.02 |
| CC(=O)CNCC=O | 3.10 ± 0.02 | 0.71 ± 0.02 |
| C[C@@H]1CN2C[C@@]2(O)O1 | 3.30 ± 0.03 | 1.33 ± 0.02 |
| CC(O)CNC=C=O | 3.55 ± 0.02 | 1.45 ± 0.02 |

Start: C[C@@H](O)C[C@@H]1NCC=C1CCl

| product | barrier (eV) | reaction energy (eV) |
|---|---|---|
| C[C@@H]1C[C@@H]2NCC[C@]2(CCl)O1 | 2.62 ± 0.03 | -0.50 ± 0.04 |
| C=C1C=CN[C@H]1C[C@@H](C)O.Cl | 2.65 ± 0.03 | 0.49 ± 0.03 |
| CC(O)/C=C/C(=C\CN)CCl | 2.90 ± 0.03 | 0.57 ± 0.03 |
| CC(C)O.ClCc1cc[nH]c1 | 2.99 ± 0.03 | -0.08 ± 0.03 |
| C=C1C=C[NH2+][C@H]1C[C@@H](C)O.[Cl-] | 3.22 ± 0.04 | 1.08 ± 0.03 |
| C[C@@H]1C[C@@H]2NC[C@H](O1)[C@H]2CCl | 3.35 ± 0.03 | -0.16 ± 0.03 |
| C.O=CCC1NCC=C1CCl | 4.07 ± 0.03 | 0.58 ± 0.03 |

Start: O=NC1=C(S)SCCC1

| product | barrier (eV) | reaction energy (eV) |
|---|---|---|
| O/N=C1/CCCSC1=S | 0.35 ± 0.03 | -0.39 ± 0.03 |
| O=NC1=C([S-])[SH+]CCC1 | 2.04 ± 0.03 | 1.67 ± 0.03 |
| C=CCC(N=O)=C(S)S | 3.28 ± 0.09 | 0.99 ± 0.03 |
| C=CCC(N=O)C(=S)S | 3.34 ± 0.03 | 1.10 ± 0.03 |

Start: CC(O)/C(C#CN)=N\S

| product | barrier (eV) | reaction energy (eV) |
|---|---|---|
| CC(O)C(=C=C=N)NS | 1.95 ± 0.03 | 0.04 ± 0.03 |